Calculated reactions, lowest barriers found (gas phase, no zero-point energy; reactants and products apart; closed-shell steps only; ±0.7 kcal/mol)

**C=C(O)OCF.C=C[BH-]1[SH+]C1P**
  O=C(CCCBC(P)S)OCF   ΔE -46.9 kcal/mol, barrier 10.9 kcal/mol
  C=C[BH-]1C(P)[S+]1C(C)(O)OCF   ΔE -24.4 kcal/mol, barrier 15.3 kcal/mol

---

**C[C@@H]1C[C@](C)(N)N1**
  CC(=N)CC(C)N   ΔE -8.0 kcal/mol, barrier 56.4 kcal/mol

---

**C#CCC(=O)SCCOC**
  C#CCC(O)=S.C=COC   ΔE 23.8 kcal/mol, barrier 57.5 kcal/mol
  C#C/C=C(/O)SCCOC   ΔE 15.8 kcal/mol, barrier 66.4 kcal/mol
  C#CCC(=O)SC=C.CO   ΔE 17.8 kcal/mol, barrier 66.4 kcal/mol
  COCCSc1ccco1   ΔE -21.8 kcal/mol, barrier 67.3 kcal/mol
  C=C=CC(=O)SCCOC   ΔE -4.6 kcal/mol, barrier 71.9 kcal/mol
  C#CCC(=O)S.C=COC   ΔE 20.6 kcal/mol, barrier 75.0 kcal/mol
  COCCSC1C=C=CO1   ΔE 51.3 kcal/mol, barrier 75.7 kcal/mol
  C#CCC=O.COC1CS1   ΔE 30.5 kcal/mol, barrier 76.7 kcal/mol